Loss of hydrogen, calculated (electronic energies, gas phase; products apart; closed-shell steps only; from a machine-learned potential, ±0.5 kcal/mol)

barrier, reaction energy in kcal/mol
CC(C)N(O)C1=[S+][BH2-]1>>CC(C)N1OBC1=S.[H][H]  45  17
[BH3-]/[NH+]=C/C>>BN=CC.[H][H]  48  10
[BH3-]/[NH+]=C/C>>BNC=C.[H][H]  51  5
CON/C(=C\N)CN>>CO/N=C(/C=N)CN.[H][H]  64  19
FC1=CNNC1>>Fc1cn[nH]c1.[H][H]  66  -4
N#C[C@@H](CN)[C@@H](S)C=O>>N#C[C@@H](CN)[C@H]1SC1=O.[H][H]  70  34
CC(C)C(C)O[SiH3]>>C[C@@H]1C[SiH2]O[C@H]1C.[H][H]  71  11
CC1(C[SiH3])CC=CN1>>CC1(C[SiH3])C=CC=N1.[H][H]  71  26
CSC=C=CN>>CSC#CC=N.[H][H]  76  34
NPF>>N=PF.[H][H]  84  30
C=NC(C)(C)N>>[C-]#[N+]C(C)(C)N.[H][H]  85  29
PN1COCOC1>>C1OC2OCN1P2.[H][H]  98  28